Calculated reaction path (gas phase, electronic energies; machine-learned potential, ±3 kJ/mol)

CC(C)(C)C/C=C/CN=[N+]=[N-] → C=CC(CC(C)(C)C)N=[N+]=[N-] ([3,3] sigmatropic shift)

Start (Å)
C 3.2 0.8 -0.1
C 1.7 1.0 0.1
C 0.8 0.2 -0.5
C -0.7 0.5 -0.4
N 3.8 1.8 -1.0
N 3.3 1.8 -2.1
N 3.0 2.0 -3.2
C -1.5 -0.6 0.4
C -1.0 -0.6 1.8
C -3.0 -0.2 0.3
C -1.3 -2.0 -0.2
H 3.4 -0.2 -0.5
H 3.7 0.8 0.8
H 1.4 1.9 0.6
H 1.1 -0.6 -1.1
H -1.1 0.5 -1.4
H -0.9 1.4 0.1
H -1.2 0.3 2.3
H -1.6 -1.4 2.4
H 0.0 -0.9 1.9
H -3.3 -0.2 -0.7
H -3.6 -0.9 0.9
H -3.1 0.8 0.7
H -1.6 -2.0 -1.3
H -0.3 -2.3 -0.2
H -1.9 -2.7 0.3

Saddle point (Å), 103 kJ/mol above the start
C 3.2 0.4 0.5
C 1.8 0.7 0.5
C 1.0 0.2 -0.5
C -0.5 0.6 -0.6
N 3.8 1.6 -1.1
N 2.8 1.6 -1.7
N 1.7 1.4 -2.1
C -1.4 -0.5 0.2
C -1.1 -0.5 1.7
C -2.8 -0.0 -0.1
C -1.2 -1.9 -0.4
H 3.5 -0.4 0.0
H 3.8 0.9 1.2
H 1.4 1.5 1.1
H 1.3 -0.6 -1.0
H -0.8 0.6 -1.6
H -0.7 1.5 -0.1
H -1.2 0.5 2.1
H -1.8 -1.2 2.2
H -0.1 -0.8 1.9
H -3.1 -0.0 -1.1
H -3.5 -0.7 0.4
H -3.0 1.0 0.3
H -1.4 -1.9 -1.5
H -0.2 -2.2 -0.2
H -1.9 -2.6 0.0

Product (Å), 7 kJ/mol from the start
C 2.8 -0.1 1.0
C 1.8 0.7 0.6
C 1.0 0.5 -0.7
C -0.5 0.7 -0.6
N 3.8 1.6 -2.1
N 2.7 1.6 -1.9
N 1.5 1.6 -1.6
C -1.3 -0.4 0.1
C -1.1 -0.3 1.6
C -2.8 -0.1 -0.2
C -0.9 -1.8 -0.4
H 3.1 -0.9 0.4
H 3.3 0.1 1.9
H 1.5 1.6 1.2
H 1.3 -0.4 -1.1
H -0.8 0.8 -1.6
H -0.7 1.7 -0.2
H -1.3 0.6 2.0
H -1.7 -1.1 2.1
H -0.1 -0.6 1.9
H -3.0 -0.2 -1.2
H -3.4 -0.9 0.3
H -3.1 0.9 0.2
H -1.0 -1.8 -1.5
H 0.1 -2.1 -0.1
H -1.6 -2.5 0.0

Bond lengths, start to saddle to product (Å; atoms in order): C1-N5 1.49, 2.06, 3.70; C3-N7 3.87, 2.06, 1.50


O/C=C1/CCCC(P)OC1 → C=C(C=O)CCCC(O)P

Start (Å)
O 1.8 -2.4 -1.2
C 0.8 -1.6 -1.6
C -0.2 -1.0 -0.9
C -1.1 -0.0 -1.5
C -0.8 1.4 -1.0
C -0.6 1.5 0.5
C 0.6 0.7 1.1
P 1.3 1.6 2.5
O 0.4 -0.6 1.4
C -0.4 -1.4 0.5
H 1.7 -2.4 -0.2
H 1.0 -1.3 -2.7
H -1.0 0.0 -2.6
H -2.1 -0.3 -1.3
H -1.7 2.1 -1.3
H 0.1 1.8 -1.4
H -0.6 2.5 0.8
H -1.5 1.1 1.1
H 1.4 0.8 0.3
H 2.2 0.6 2.9
H 0.3 1.3 3.4
H -0.1 -2.4 0.7
H -1.4 -1.2 0.7

Saddle point (Å), 134 kJ/mol above the start
O 1.7 -1.9 -0.7
C 0.8 -1.5 -1.5
C -0.5 -1.2 -1.0
C -1.3 -0.0 -1.6
C -0.8 1.3 -1.0
C -0.5 1.3 0.5
C 0.8 0.6 0.9
P 1.5 1.5 2.4
O 0.6 -0.8 1.2
C -0.7 -1.6 0.3
H 1.3 -1.3 0.6
H 1.1 -1.3 -2.5
H -1.3 -0.0 -2.7
H -2.4 -0.2 -1.3
H -1.5 2.1 -1.3
H 0.1 1.5 -1.6
H -0.4 2.4 0.7
H -1.3 1.0 1.0
H 1.6 0.7 0.1
H 2.4 0.5 2.8
H 0.5 1.1 3.3
H -0.3 -2.5 0.6
H -1.5 -1.2 0.9

Product (Å), 16 kJ/mol from the start
O 1.6 -2.0 -1.0
C 0.6 -1.5 -1.6
C -0.7 -1.3 -1.0
C -1.4 -0.0 -1.3
C -0.5 1.2 -1.0
C -0.3 1.4 0.5
C 1.0 0.9 1.1
P 1.6 1.9 2.5
O 0.9 -0.5 1.5
C -1.2 -2.2 -0.2
H 1.2 -1.1 0.8
H 0.8 -1.2 -2.7
H -1.6 -0.0 -2.4
H -2.3 0.0 -0.9
H -1.1 2.1 -1.4
H 0.4 1.2 -1.5
H -0.2 2.5 0.7
H -1.1 1.1 1.1
H 1.8 1.0 0.3
H 2.5 1.0 3.0
H 0.5 1.5 3.4
H -0.6 -3.1 0.1
H -2.2 -2.1 0.3

Bond lengths, start to saddle to product (Å; atoms in order): O1-H11 0.96, 1.44, 2.06; O9-C10 1.43, 1.77, 3.23; O9-H11 2.74, 1.07, 0.96


CC=C=C(Cl)SSC → C/C=C\C(=S)Cl.C=S

Start (Å)
C 0.5 -0.6 3.0
C 0.1 -0.9 1.6
C -0.5 -0.0 0.8
C -1.0 0.9 0.0
Cl -2.8 1.1 -0.1
S -0.1 2.0 -0.9
S -0.5 1.5 -2.8
C 0.5 0.0 -3.1
H 1.6 -0.8 3.1
H 0.0 -1.3 3.7
H 0.3 0.4 3.3
H 0.2 -1.9 1.2
H 1.5 0.3 -3.0
H 0.3 -0.3 -4.1
H 0.1 -0.7 -2.4

Saddle point (Å), 145 kJ/mol above the start
C 0.2 -0.8 2.4
C 0.3 -1.0 0.9
C -0.1 -0.0 0.1
C -0.7 1.3 0.1
Cl -2.4 1.3 0.4
S 0.1 2.5 -0.7
S -0.3 1.6 -2.7
C 0.4 0.1 -2.6
H 1.2 -0.9 2.8
H -0.4 -1.7 2.8
H -0.2 0.1 2.7
H 0.7 -1.9 0.5
H 1.5 0.0 -2.6
H -0.1 -0.7 -2.9
H 0.2 -0.2 -1.1

Product (Å), 49 kJ/mol from the start
C -0.7 -1.2 1.1
C 0.6 -0.6 1.1
C 1.0 0.7 0.8
C 0.2 1.9 0.6
Cl -1.4 1.8 1.3
S 0.7 3.2 -0.2
S -1.2 0.5 -2.3
C -0.0 -0.6 -2.5
H -0.7 -2.2 1.0
H -1.4 -0.8 0.4
H -1.2 -1.0 2.1
H 1.5 -1.3 1.1
H 0.5 -0.7 -3.5
H 0.3 -1.2 -1.7
H 2.1 0.9 0.7

Bond lengths, start to saddle to product (Å; atoms in order): S6-S7 2.03, 2.25, 3.91; C8-H15 1.09, 1.48, 4.13; C3-H15 3.35, 1.25, 1.08